[1,3] shift of a group: 15 computed examples (electronic energies, gas phase; closed-shell steps only; machine-learned potential)

barrier, reaction energy in kcal/mol
C[Si@@H](O)[C@@](C)(N)C#N → CC(N)=C=N[SiH](C)O: 46.6 ± 0.6, 10.6 ± 0.6
CC=C=C(C)SNF → C/C=C(\NF)C(C)=S: 45.9 ± 0.6, -24.7 ± 0.6
NC1(S)C=N1 → NC1=NC1S: 39.1 ± 0.4, -10.2 ± 0.4
C=C(N)C(=C=O)NN → C=C(N)C(=N)C(N)=O: 37.8 ± 0.6, -56.2 ± 0.6
C=C(Cl)C(C)(C)Br → CC(C)=C(Cl)CBr: 67.0 ± 2.2, -0.6 ± 0.5
CN=C=NC(C)SC → CSC(C)N(C)C#N: 56.8 ± 0.6, -5.0 ± 0.6
COC1C(=O)OCC1S(C)=O → COC1O[S+](C)[CH-]COC1=O: 82.8 ± 0.8, 42.7 ± 0.8
C[Si](C)(C)C1CCOC1=O → C[Si](C)(C)OC1=CCCO1: 40.0 ± 0.7, 0.7 ± 0.7
C=C/N=C(\F)O[SiH3] → C=CN([SiH3])C(=O)F: 13.5 ± 0.5, -6.6 ± 0.5
C#CC(C)(Br)N=C=O → CC(Br)=C=CN=C=O: 69.9 ± 0.6, -4.1 ± 0.6
C=C=C=CSS → C#CC(=C)SS: 49.1 ± 0.4, -6.7 ± 0.4
C[SiH2]C1=CC(C)CSC1 → C=C([SiH2]C)[C@@H]1SC[C@H]1C: 65.0 ± 2.1, 17.5 ± 0.6
CC(=N)C(C)=N → CNC(C)=C=N: 101.5 ± 0.4, 29.5 ± 0.5
C[C@@H]1C=N[C@@H]2OC2=N1 → C[C@@H]1C=N[C@@H]2C(=O)N12: 2.3 ± 0.6, -28.6 ± 0.6
O=C1OC[C@@H](S)[C@@H]1[N+](=O)[O-] → O=C1OCC(S)C=[N+]([O-])O1: 58.3 ± 0.7, 23.9 ± 0.7